Easiest reactions found, calculated (gas phase, no zero-point energy; products apart; machine-learned potential, ±3 kJ/mol)

# CC1=C(F)[C@H](Cl)[C@@H](F)C1

| product | barrier (kJ/mol) | reaction energy (kJ/mol) | kind |
|---|---|---|---|
| CC1=CC(F)C=C1F.Cl | 193 | 84 | loss of hydrogen chloride |
| C[C@]1(Cl)C[C@H](F)C=C1F | 201 | 1 | [1,3] shift of a group |
| CC1=C(F)[C@@H](F)[C@H](Cl)C1 | 254 | 5 |  |
| CC1=C(F)C(Cl)C=C1.F | 268 | 65 | loss of hydrogen fluoride |
| CC1=C(F)C(Cl)=CC1.F | 276 | 51 | loss of hydrogen fluoride |